Calculated barriers for different R in [R]C(=O)CC=O ([1,3] shift of a group) (gas phase, electronic energies; closed-shell steps only; lowest routes found; machine-learned potential)

R = formyl: O=CCC(=O)C=O → C=COC(=O)C=O

| R | barrier (kcal/mol) | reaction energy (kcal/mol) |
|---|---|---|
| chloromethyl | 50.9 ± 0.5 | +4.3 ± 0.5 |
| chloro | 61.3 ± 0.4 | +6.1 ± 0.4 |
| cyano | 60.0 ± 0.5 | +1.2 ± 0.5 |
| H | 48.9 ± 0.3 | +0.4 ± 0.2 |
| fluoromethyl | 52.1 ± 0.5 | +0.6 ± 0.5 |
| fluoro | 63.9 ± 0.4 | +6.2 ± 0.4 |
| formyl | 48.4 ± 0.3 | +2.5 ± 0.3 |
| hydroxy | 67.2 ± 0.3 | +5.5 ± 0.2 |